Computed reactions and barriers (gas phase, electronic energies; relative to separate molecules; products in contact; machine-learned potential)

reactant: CO[CH:4]=[CH2:3].N=[CH:1][Cl:2]
product: CO[CH:4]([Cl:2])[CH2:3][CH:1]=N
bonds: broken C1–Cl2; formed C1–C3, Cl2–C4
barrier: 154 ± 2 kJ/mol
reaction energy: -92 ± 2 kJ/mol

reactant: COC=[CH2:3].N=[CH:1][Cl:2]
product: C/[O+]=C/[CH2:3][CH:1]=N.[Cl-:2]
bonds: broken C1–Cl2; formed C1–C3
barrier: 199 ± 2 kJ/mol
reaction energy: +195 ± 2 kJ/mol

---

reactant: CO[CH:4]=[CH2:3].N#Cc1c[cH:2]c(C=N)c[cH:1]1
product: CO[C@@H:4]1[C@@H:2]2C=C(C#N)[C@@H:1](C=C2C=N)[CH2:3]1
bonds: formed C1–C3, C2–C4
barrier: 140 ± 4 kJ/mol
reaction energy: -5 ± 4 kJ/mol

reactant: COC=[CH2:3].N#Cc1c[cH:1]c(C=N)c[cH:2]1
product: CO/C=[CH:3]/[CH:1]1C=C(C#N)[CH2:2]C=C1C=N
bonds: broken C3–H4; formed C1–C3, C2–H4
barrier: 250 ± 4 kJ/mol
reaction energy: +42 ± 4 kJ/mol

reactant: C=CO[CH3:3].N#Cc1c[cH:1]c(C=N)c[cH:2]1
product: C=CO[CH2:3][CH:2]1C=C(C=N)[CH2:1]C=C1C#N
bonds: broken C3–H4; formed C1–H4, C2–C3
barrier: 317 ± 4 kJ/mol
reaction energy: +41 ± 4 kJ/mol

---

reactant: CO[CH:4]=[CH2:3].N[CH2:2]C=[NH:1]
product: CO[CH:4]([NH:1]/C=[CH:2]\N)[CH3:3]
bonds: broken C2–H5; formed N1–C4, H5–C3
barrier: 160 ± 2 kJ/mol
reaction energy: -93 ± 2 kJ/mol

reactant: CO[CH:3]=[CH2:2].N=CC[NH2:1]
product: CO[CH2:3][CH2:2][NH:1]CC=N
bonds: broken N1–H4; formed N1–C2, H4–C3
barrier: 240 ± 2 kJ/mol
reaction energy: -58 ± 2 kJ/mol

reactant: C[O:3]C=[CH2:2].NCC=[NH:1]
product: C[OH+:3][CH-][CH2:2]/[N:1]=C/CN
bonds: broken N1–H4; formed N1–C2, H4–O3
barrier: 283 ± 2 kJ/mol
reaction energy: +254 ± 2 kJ/mol